Reactions found by calculation (gas phase, no zero-point energy; ±0.6 kcal/mol)

FC1=[CH:2]CC(=[CH2:1])[CH2:4][S:3]1>>FC([CH:2]1CC(=[CH2:4])[CH2:1]1)=[S:3]
broken S3–C4; formed C1–C2
activation energy 49 kcal/mol, energy change 15 kcal/mol

C=C1CS[C:3]([F:4])=[CH:2][CH2:1]1>>C=C1CS/[C:3](=[CH:2]\[F:4])[CH2:1]1
broken C1–C2, C3–F4; formed C1–C3, C2–F4
activation energy 114 kcal/mol, energy change 2 kcal/mol